Addition, calculated barrier and reaction energy (gas phase, no zero-point energy; relative to separate molecules; closed-shell steps only)

(barrier, reaction energy; kcal/mol)
C=CCCN=S.FC1ONSS1 | FC1ON(CCCCN=S)SS1 | 60 ± 2 | -21 ± 2
NC/C=C/CF.O=C1[C@H]2P[C@@H]12 | NCC[C@@H](CF)P1[C@@H]2C(=O)[C@@H]21 | 37 ± 1 | -25 ± 1
O=C(S)C(=O)Cl.O=C1C(F)=C1S | O=C1C(=S)[C@@]1(F)[C@](O)(Cl)C(=O)S | 36 ± 1 | 4 ± 1
C=C/N=C/Cl.SCC1=CCC1 | C=CN[C@@H](Cl)[C@@H]1CC=C1CS | 31 ± 1 | -26 ± 1
C=C(N)SC=O.C=COC(F)=S | N=C(CCCOC(F)=S)SC=O | 31 ± 1 | -29 ± 1
CC1=CC(F)S1.Cc1con(C)c1=O | C=C1S[C@@H](F)[C@H]1[C@@]1(C)CON(C)C1=O | 45 ± 1 | -17 ± 1
N=Nc1nc(=N)o[nH]1.OC#C[SiH3] | N=NC1=NC(N)(C([SiH3])=C=O)ON1 | -2 ± 1 | -42 ± 1
CC1(Cl)OP1.CCC1(Cl)C=C1 | CC[C@@]1(Cl)C[C@@H]1P1O[C@]1(C)Cl | 14 ± 1 | -54 ± 1
CC/C=C/Cl.CNP1NN1 | CCC(CCl)N(C)P1NN1 | 58 ± 1 | -18 ± 1
C=C(CO)N=O.C=C=NCCN | C=C(COC(=C)NCCN)N=O | 41 ± 1 | -25 ± 1